Calculated reactions (gas phase, no zero-point energy; relative to separate molecules)

Reactions of O=C1OCN1CS

| product | barrier (kJ/mol) | kind |
|---|---|---|
| C=NCS.O=C=O | 159 ± 2 | retro-[2+2] cycloaddition |
| O=C1OC[NH+]1C[S-] | 197 ± 2 | [1,3] hydrogen shift |
| C=O.O=C=NCS | 198 ± 2 | retro-[2+2] cycloaddition |
| C=S.O=C=NCO | 227 ± 2 |  |
| C=NCOC(=O)S | 252 ± 2 |  |

* * *

Reactions of C#C/C(P)=C\C.C1=NCCOC1

| product | barrier (kJ/mol) | kind |
|---|---|---|
| C#CC(P)(CC)N1C=COCC1 | 158 ± 4 | addition |
| C/C=C(P)\C=C\N1C=COCC1 | 184 ± 4 | addition |

* * *

Reactions of CC(O)(O)/C(N)=C\N

| product | barrier (kJ/mol) | kind |
|---|---|---|
| CC(=O)/C(N)=C\N.O | 173 ± 2 | loss of water |
| C[C@@]1(O)O[C@@]1(N)CN | 190 ± 2 |  |

* * *

Reactions of C#C[SiH2]N.CNC[SiH2]C

| product | barrier (kJ/mol) | kind |
|---|---|---|
| C#C[SiH](N)N(C)C[SiH2]C.[H][H] | 136 ± 3 |  |
| C=C([SiH2]N)[SiH](C)CNC | 209 ± 3 | addition |
| CNC[SiH](C)/C=C/[SiH2]N | 221 ± 3 | addition |
| C[SiH2]CN(C)/C=C/[SiH2]N | 350 ± 9 |  |

* * *

Reactions of C#CO[C@@H]1O[C@]1(O)[C@H](C)N

| product | barrier (kJ/mol) | kind |
|---|---|---|
| C#CO[C@H](O)C(=O)[C@H](C)N | 136 ± 3 |  |
| C#COC(O)/C(O)=C(\C)N | 183 ± 3 |  |

* * *

Reactions of FCC#CNS.NC(F)C=C=O

| product | barrier (kJ/mol) | kind |
|---|---|---|
| NC(F)CC(=O)C(=C=NS)CF | 138 ± 4 | addition |
| N[C@@H](F)[C@@H](C=O)C(=C=CF)NS | 206 ± 4 | addition |

* * *

Reactions of CC(O)=C=C(C)CS

| product | barrier (kJ/mol) | kind |
|---|---|---|
| C=S.CC#CC(C)O | 188 ± 2 |  |
| CC(=O)/C=C(/C)CS | 193 ± 2 | [1,3] hydrogen shift |
| CC1=CC(C)(O)SC1 | 279 ± 3 |  |
| C.CC(=C=C=O)CS | 391 ± 2 | loss of methane |

* * *

Reactions of CC#C/N=C(\C#CCC)CC

| product | barrier (kJ/mol) | kind |
|---|---|---|
| CCC1=C=C(CC)C(C)=C=N1 | 99 ± 3 | ring closure (ring of 6) |
| C=C.CC#CN=C=C=CCC | 278 ± 4 | loss of ethylene |

* * *

Reactions of C=NCC(=S)C=C(C)C

| product | barrier (kJ/mol) | kind |
|---|---|---|
| C=NC/C(S)=C/C(=C)C | 109 ± 3 | [1,5] hydrogen shift |
| C=[N+]1CC([S-])=CC1(C)C | 124 ± 3 | ring closure (ring of 5) |
| C=NCC(C)(C)C=C=S | 213 ± 3 | [3,3] sigmatropic shift |
| C=NCC1=CC(C)CS1 | 239 ± 3 |  |
| C=NC[C@@H]1S[C@H]1C(=C)C | 253 ± 9 |  |
| CC1(C)C=C2CN1CS2 | 297 ± 9 |  |

* * *

Reactions of N=C(N)N1SC=C1N

| product | barrier (kJ/mol) | kind |
|---|---|---|
| N=C(N)/N=C(\N)C=S | 96 ± 9 | ring opening |
| N=C(N)/N=C(/N)C=S | 115 ± 9 | ring opening |
| N=C(N)[NH+]1SC=C1[NH-] | 301 ± 2 | [1,3] hydrogen shift |

* * *

Reactions of C=CCC(Cl)CO

| product | barrier (kJ/mol) | kind |
|---|---|---|
| C=C/C=C/CO.Cl | 226 ± 2 | loss of hydrogen chloride |
| C[C@@H]1C[C@H](Cl)CO1 | 233 ± 2 |  |
| C[C@@H]1C[C@@H](Cl)CO1 | 234 ± 2 |  |
| C=CC/C=C/O.Cl | 248 ± 2 | loss of hydrogen chloride |
| C=CC/C=C\O.Cl | 249 ± 2 | loss of hydrogen chloride |
| ClC1CCCOC1 | 289 ± 2 |  |
| C=CC(CO)CCl | 297 ± 2 |  |
| C=CCC(=C)Cl.O | 315 ± 2 | loss of water |
| C=CCCCl.C=O | 410 ± 2 | loss of formaldehyde |
| C=CCCC(O)Cl | 457 ± 2 |  |

* * *

Reactions of C[C@@](S)(OC#N)[C@@H]1CC[C@H]1Cl

| product | barrier (kJ/mol) | kind |
|---|---|---|
| CC(=S)[C@@H]1CC[C@H]1Cl.N=C=O | 90 ± 3 | loss of isocyanic acid |
| C/C(S)=C1/CCC1Cl.N=C=O | 122 ± 3 | loss of isocyanic acid |
| C=C(S)[C@@H]1CC[C@H]1Cl.N#CO | 166 ± 3 |  |
| CC(=S)[C@@H]1CC[C@H]1Cl.N#CO | 179 ± 3 |  |
| C=C(OC#N)[C@@H]1CC[C@H]1Cl.S | 302 ± 3 | loss of hydrogen sulfide |
| C[C@@]1(S)O[C]N[C@@]2(Cl)CC[C@H]21 | 385 ± 9 |  |